[1,5] shift of a group, calculated barrier and reaction energy (electronic energies, gas phase; closed-shell steps only; ±3 kJ/mol)

barrier, reaction energy in kJ/mol
N=CC#CSC(=N)O | N=C(O)NC=C=C=S | 243 | -65
C=C=C1CCC(C=O)=N1 | C=C(C=O)/N=C1\CC1=C | 317 | +152
O=C1CC(=S)N=C1Cl | O=C=C(Cl)/N=C1\CS1 | 277 | +166
C=C/C(C)=C(/ON)C1CN1 | CC1=CCCNC=C1ON | 225 | -103
C=NC1=C(C)C(NC)C1 | CNC/N=C1\CC=C1C | 352 | -8
CSC1=NC=CC1C | CSC1(C)C=CC=N1 | 187 | +15